Calculated reaction path (gas phase, electronic energies; machine-learned potential, ±0.6 kcal/mol)

CO/C(=N/N)C(O)=S → CO/C(=N/N)C(=O)S ([1,3] hydrogen shift)

14
reactant, positions in Å
C -1.74 0.65 1.48
O -1.35 -0.39 0.60
C -0.18 -0.21 -0.05
N 0.50 0.85 0.18
N 1.64 1.18 -0.49
C 0.11 -1.35 -0.95
O 1.31 -1.22 -1.57
S -0.85 -2.63 -1.20
H -2.69 0.34 1.88
H -1.00 0.78 2.27
H -1.83 1.59 0.94
H 2.19 0.40 -0.84
H 2.17 1.81 0.08
H 1.41 -2.01 -2.12

14
transition state, 26 kcal/mol above the reactant
C -1.75 0.63 1.46
O -1.31 -0.38 0.57
C -0.13 -0.14 -0.04
N 0.53 0.93 0.21
N 1.67 1.23 -0.45
C 0.26 -1.22 -0.94
O 1.37 -1.21 -1.57
S -0.61 -2.62 -1.30
H -2.71 0.28 1.84
H -1.04 0.76 2.28
H -1.87 1.58 0.94
H 2.18 0.45 -0.86
H 2.23 1.87 0.09
H 0.87 -2.37 -1.99

14
product, -7 kcal/mol relative to the reactant
C -1.77 0.51 1.40
O -1.21 -0.42 0.48
C -0.02 -0.07 -0.06
N 0.54 1.03 0.25
N 1.69 1.43 -0.36
C 0.49 -1.10 -1.00
O 1.57 -1.00 -1.55
S -0.59 -2.49 -1.22
H -2.71 0.07 1.72
H -1.10 0.65 2.25
H -1.93 1.47 0.92
H 2.25 0.69 -0.76
H 2.19 2.07 0.23
H 0.27 -3.07 -2.07

Changing bonds at start, saddle and product (Å; atoms numbered as listed): O7-H14 0.97, 1.33, 2.50; S8-H14 2.51, 1.66, 1.34